Calculated reactions, lowest barriers found (electronic energies, gas phase; reactants and products apart; ±2 kJ/mol)

reaction, barrier, reaction energy (kJ/mol)
C[C@H](CF)N1C[C@H]1O -> CC(CF)NCC=O | 181 | -63
C[C@H](CF)N1C[C@H]1O -> [CH2-]/[N+](=C\O)C(C)CF | 212 | 103
C[C@H](CF)N1C[C@H]1O -> C=C(C)N1CC1O.F | 269 | 36
C[C@H](CF)N1C[C@H]1O -> CC([CH-]F)[NH+]1CC1O | 332 | 328
C[C@H](CF)N1C[C@H]1O -> CC(CF)N1C=C1.O | 371 | 235
CC1=C[SiH]1Cl.O=NC=C(S)S -> C[C@H]1[C@H]([C@H](N=O)C(=S)S)[Si@H]1Cl | 85 | -103
CC1=C[SiH]1Cl.O=NC=C(S)S -> C[C@]1([C@H](N=O)C(=S)S)C[Si@H]1Cl | 88 | -102